Lowest calculated barriers found (gas phase, electronic energies; products apart; from a machine-learned potential, ±0.6 kcal/mol)

From COC(C)(F)OC[SiH2]N

| product | barrier (kcal/mol) | reaction energy (kcal/mol) |
|---|---|---|
| C=C(OC)OC[SiH2]N.F | 33.5 | 24.7 |
| C.C[C@]1(F)OC[Si@H](N)O1 | 74.2 | -44.0 |
| CO[C@](C)(F)O[Si@@H](C)N | 78.5 | -51.9 |
| C=C(F)OC.N[SiH2]CO | 81.0 | 31.4 |